[1,3] hydrogen shift: 6 computed examples (electronic energies, gas phase; closed-shell steps only; ±0.7 kcal/mol)

(barrier; kcal/mol)
CBC1=CCC(C)=C1O → CBC1=CCC(C)C1=O: 67.7
O=C1CC2(N1)C(Cl)=C2Br → OC1=NC2(C1)C(Cl)=C2Br: 63.1
CC(SCN)C(=O)CF → CC(SCN)/C(O)=C\F: 73.7
C/N=C(/[C@@H](C)OC)[C@H](C)O → CN/C(=C(\C)OC)C(C)O: 65.0
O=C(S)C1=NNC(Br)C1=O → O=C1C(C(O)=S)=NNC1Br: 31.8
C=NC(C)=S → C=[NH+]C(=C)[S-]: 60.7